Computed reactions and barriers (gas phase, electronic energies; products apart)

reactant: C/[C:1](N=[C:3]=NC#[C:4]O)=[CH:2]\N
product: C[C@:1]12N=[C:3]1N=C=[C:4](O)[C@@H:2]2N
bonds: formed C1-C3, C2-C4
barrier: 50.8 ± 0.7 kcal/mol
reaction energy: 33.3 ± 0.7 kcal/mol

reactant: C/C(=C\N)N=C=NC#[C:1][OH:2]
product: C/C(=C\N)N=C=[N+]=C=[CH:1][O-:2]
bonds: broken O2-H3; formed C1-H3
barrier: 60.0 ± 0.7 kcal/mol
reaction energy: 9.0 ± 0.7 kcal/mol

reactant: N/C=[C:2](\[CH3:1])[N:3]=C=[N:4]C#CO
product: NC=[C:2]=[CH2:1].OC#C[NH:4]C#[N:3]
bonds: broken C1-H5, C2-N3; formed N4-H5
barrier: 65.8 ± 0.7 kcal/mol
reaction energy: 36.8 ± 0.7 kcal/mol

reactant: C/C(N=[C:2]=N[C:3]#CO)=[CH:1]\N
product: CC1=N[C:2]2=N[C@:3]2([C]O)[C@@H:1]1N
bonds: formed C1-C3, C2-C3
barrier: 73.8 ± 0.8 kcal/mol
reaction energy: 39.5 ± 0.7 kcal/mol

reactant: C/C(=C\N)N=[C:1]=NC#C[OH:2]
product: CC(=C\N)/N=[CH:1]/N=C=C=[O:2]
bonds: broken O2-H3; formed C1-H3
barrier: 79.7 ± 2.1 kcal/mol
reaction energy: -8.9 ± 0.7 kcal/mol

reactant: OC#CN=C=N/[C:2](=C/[NH2:3])[CH3:1]
product: OC#C[N+]#CN=[C:2]=C[NH-:3].[CH4:1]
bonds: broken C1-C2, N3-H4; formed C1-H4
barrier: 100.7 ± 0.7 kcal/mol
reaction energy: 72.1 ± 0.7 kcal/mol